Loss of water, calculated reaction energy and barrier (gas phase, no zero-point energy; products apart; closed-shell steps only)

(reaction energy, barrier; kcal/mol)
- CC1=CC[C@](N)(O)[C@]1(N)O → CC1=CC[C@]2(N)O[C@]12N.O: +29 ± 1, 36 ± 1
- CC(O)(S)C(=O)O → CC(=S)C(=O)O.O: +13 ± 1, 37 ± 1
- NN(O)CC(F)CCl → N/N=C\C(F)CCl.O: -21 ± 1, 45 ± 1
- C/N=C(\CO)CC(O)(O)ON → C/N=C(\CO)CC(=O)ON.O: +3 ± 1, 46 ± 1
- CC1=C(C)N(O)C1 → CC1=C(C)N=C1.O: +8 ± 1, 51 ± 2
- CCOC(N)(O)CC#N → CCOC(=N)CC#N.O: +11 ± 1, 52 ± 1
- C[C@H]1C(=N)N[C@@]1(N)O → CC1C(=N)NC1=N.O: +10 ± 1, 53 ± 1
- CCCSCC(N)(O)C#CF → CCCS/C=C(\N)C#CF.O: +9 ± 1, 56 ± 1
- C=C(C(C)Cl)N(C)O → C=NC(=C)C(C)Cl.O: -22 ± 1, 58 ± 1
- C=CC([SiH3])(Br)N(C)O → C=CC([SiH3])(Br)N=C.O: -20 ± 1, 58 ± 1
- C=C=C(C)C(O)(C=O)NO → C=C=C(C)/C(C=O)=N\O.O: +3 ± 1, 60 ± 1
- O/C=C\C(Cl)NO → N=C(Cl)/C=C\O.O: -42 ± 1, 60 ± 1
- CN(O)C1CCC1=C=S → C/N=C1\CCC1=C=S.O: -26 ± 1, 61 ± 1
- C=C=C(C)C(=O)/C=N/O → C=C=C(C)C(=O)C#N.O: -27 ± 1, 61 ± 1
- CON1CCC(NO)CC1 → CON1CCC(=N)CC1.O: -27 ± 1, 62 ± 1
- C/C=N/C(C)(O)C(C)C → C=C(/N=C/C)C(C)C.O: +16 ± 1, 70 ± 1
- C=CC(O)(P)OC → C=C=C(P)OC.O: +26 ± 1, 73 ± 1
- CC1(O)COC(=N)C1 → C=C1COC(=N)C1.O: +18 ± 1, 73 ± 1
- CC(Br)/N=C/C(C)(C)O → C=C(C)/C=N/C(C)Br.O: +16 ± 1, 74 ± 1
- N/C=C(/O)CS → NC#CCS.O: +31 ± 1, 77 ± 1
- C=C(N)C(=S)C(C)(O)O → C=C(N)C(=S)C(=C)O.O: +13 ± 1, 78 ± 1
- CC(Br)/N=C/C(C)(C)O → CC(C)=C=NC(C)Br.O: +25 ± 1, 82 ± 1